Isomers, calculated energies in kcal/mol (gas phase, electronic energies; best shapes found; ±0.6 kcal/mol)

CC(O)C(=N)C(O)O  0.0
C/C(O)=C(\N)C(O)O  1.8
C[C@H](O)[C@]1(N)O[C@H]1O  11.8

CC=C=C/C(=C/N)CC  0.0
CC=C=CC1(CN)CC1  15.6
CCC1=CC1(C=N)CC  17.9

COC(=O)C1COC1=O  0.0
COC(=O)C(=C=O)CO  8.0
COC(=O)C(C=O)C=O  8.7
COC(=O)C1=C(O)OC1  21.9

CP1C=NC/C1=C/Cl  0.0
[C-]#[N+]C/C(=C/Cl)PC  22.3
[C-]#[N+]C/C=C(/Cl)PC  22.5